Calculated reactions, lowest barriers found (gas phase, electronic energies; products apart; closed-shell steps only; machine-learned potential)

From CCC(C)C(C)=C=CC=O

| product | barrier (kJ/mol) | reaction energy (kJ/mol) | kind |
|---|---|---|---|
| C=CCC.CC#CCC=O | 265 ± 2 | 126 ± 2 |  |
| C=C(/C=C\C=O)C(C)CC | 280 ± 2 | -28 ± 2 | [1,3] hydrogen shift |
| C#CC(=C)C(C)CC.C=O | 361 ± 2 | 154 ± 2 | loss of formaldehyde |

From C=C=C(Cl)/C(C)=N\CC

| product | barrier (kJ/mol) | reaction energy (kJ/mol) | kind |
|---|---|---|---|
| C=C/C(Cl)=C(C)\N=C\C | 95 ± 3 | -85 ± 3 | [1,5] hydrogen shift |
| C=C/C(Cl)=C(C)\N=C/C | 99 ± 3 | -81 ± 3 | [1,5] hydrogen shift |
| C=N/C(C)=C(/Cl)C(=C)C | 234 ± 3 | -55 ± 3 | [1,5] shift of a group |
| C=C.C=C=C(Cl)C(C)=N | 290 ± 3 | 72 ± 3 | loss of ethylene |

From CC1(C)NCC=NS1

| product | barrier (kJ/mol) | reaction energy (kJ/mol) | kind |
|---|---|---|---|
| CC(C)=NC/C=N\S | 164 ± 2 | 61 ± 2 |  |
| CC1(C)NC=CN=[SH]1 | 187 ± 2 | 133 ± 2 | [1,4] hydrogen shift |
| CC(C)=NCCN=S | 295 ± 3 | 135 ± 9 |  |